Lowest calculated barriers found (gas phase, no zero-point energy; reactants and products apart; ±1.1 kcal/mol)

**C1=CC2=C(CC2)O1.O=C1NSN(S)NO1**
  O=c1[nH]sn(S[C@]23C=CO[C@H]2CC3)[nH]o1   energy change -44 kcal/mol, Ea = 23 kcal/mol
  C1=CC2=C(CC2)O1.OC1=NSN(S)NO1   energy change 3 kcal/mol, Ea = 36 kcal/mol